Computed reactant, transition state and product (gas phase, electronic energies; machine-learned potential, ±0.7 kcal/mol)

C=C(N)N(C)/C(CC)=N/C → C=C=N.CC/C(=N\C)NC

25
reactant, positions in Å
C 1.443 -1.749 2.296
C 0.631 -0.751 1.905
N 0.294 0.318 2.739
N -0.072 -0.791 0.678
C -0.121 -2.092 0.032
C -0.273 0.358 -0.087
C -1.199 0.228 -1.276
C -0.457 -0.076 -2.578
N 0.296 1.455 0.251
C -0.005 2.665 -0.492
H 1.910 -1.697 3.268
H 1.638 -2.614 1.690
H 0.336 1.189 2.226
H 0.896 0.343 3.547
H -0.379 -2.842 0.774
H -0.878 -2.103 -0.742
H 0.838 -2.364 -0.419
H -1.958 -0.527 -1.081
H -1.729 1.173 -1.379
H -1.148 -0.087 -3.420
H 0.043 -1.042 -2.538
H 0.305 0.677 -2.775
H 0.668 3.450 -0.155
H 0.126 2.555 -1.570
H -1.028 3.006 -0.310

25
transition state, 38.5 kcal/mol above the reactant
C 1.272 -1.895 2.547
C 0.751 -0.682 2.356
N 0.456 0.457 2.833
N 0.022 -0.810 0.525
C -0.391 -2.133 0.106
C -0.267 0.239 -0.180
C -1.005 0.193 -1.494
C -0.052 -0.110 -2.650
N 0.180 1.444 0.243
C -0.254 2.712 -0.301
H 1.474 -2.196 3.563
H 1.531 -2.554 1.738
H 0.426 1.425 1.231
H 1.271 0.877 3.270
H -0.549 -2.732 0.999
H -1.311 -2.136 -0.474
H 0.389 -2.617 -0.485
H -1.785 -0.563 -1.446
H -1.504 1.143 -1.664
H -0.590 -0.128 -3.596
H 0.428 -1.078 -2.513
H 0.730 0.644 -2.714
H 0.299 3.496 0.209
H -0.024 2.786 -1.362
H -1.321 2.901 -0.157

25
product, 21.4 kcal/mol relative to the reactant
C 0.297 -1.168 3.534
C 1.048 -0.130 3.266
N 1.639 0.909 2.980
N 0.284 -1.078 0.173
C 0.165 -2.391 -0.420
C -0.187 -0.045 -0.422
C -0.955 -0.023 -1.722
C -0.006 0.127 -2.910
N 0.118 1.189 0.110
C -0.705 2.365 -0.074
H -0.020 -1.363 4.545
H 0.021 -1.814 2.717
H 0.579 1.121 1.005
H 2.653 0.835 2.994
H -0.096 -3.110 0.356
H -0.573 -2.482 -1.221
H 1.132 -2.700 -0.824
H -1.537 -0.936 -1.820
H -1.669 0.798 -1.713
H -0.558 0.164 -3.849
H 0.687 -0.712 -2.953
H 0.583 1.039 -2.819
H -0.277 3.167 0.523
H -0.702 2.693 -1.112
H -1.743 2.225 0.242

Bond lengths, start to saddle to product (Å; atoms in order): C2–N4 1.41, 1.98, 3.32; N3–H13 1.01, 1.87, 2.25; N9–H13 1.99, 1.02, 1.01